[1,6] hydrogen shift, calculated (gas phase, no zero-point energy; closed-shell steps only; from a machine-learned potential, ±0.6 kcal/mol)

(reaction energy; kcal/mol)
- C#COC1=CN=C=NC1 → C#COC1C=N[C]N=C1: 14.0
- O=C(Br)N=C=CO → [O-]C=C=[N+]=C(O)Br: 27.2
- C=CN=C=C(C)NC → C/C=N\[C]/C(C)=N/C: 11.1
- CC1=N[C@@](C)(C#N)[C@@H](C)C1 → C=C1C[C@H](C)[C@](C)(C#[NH+])[N-]1: 64.5
- CC#C/N=C\PN → CC=C=NC=[PH]=N: 18.6